Isomers by computed energy, kcal/mol (electronic energies, gas phase; best shapes found; machine-learned potential, ±0.5 kcal/mol)

| isomer | energy |
|---|---|
| C=CC/C=C(/CC)C(N)=O | 0 |
| C=C1C(CC)=C(N)OC1C | 2 |
| CC/C(C(N)=O)=C1\CC1C | 11 |
| CC/C(C1=C(C)C1)=C(\N)O | 40 |
| CC/C(=C(\N)O)[C@]12C[C@H]1C2 | 43 |
| CC/C(C1=CC1C)=C(/N)O | 44 |
| CC/C(C1=C(C)C1)=C(/[NH3+])[O-] | 60 |

| isomer | energy |
|---|---|
| C[C@H]1/C(=C\N)[C@@H]1Cl | 0 |
| C[C@@H]1C[C@]12N[C@@H]2Cl | 11 |
| C[C@@H]1C=C1[C@H](N)Cl | 14 |
| C[C@@H]1[C@H]2[C@H](N)[C@@]21Cl | 16 |

| isomer | energy |
|---|---|
| CC/C=C(/C)CC(C)=O | 0 |
| CCC(C(C)=O)=C(C)C | 0 |
| C=C(C)/C(CC)=C(/C)O | 8 |
| C=C(C)/C(CC)=C(\C)O | 10 |
| CCC1=C(C)CC1(C)O | 15 |

| isomer | energy |
|---|---|
| CN/C(S)=C(/O)Cl | 0 |
| CN/C(Cl)=C(/O)S | 1 |
| C[NH2+]/C([S-])=C(/O)Cl | 10 |